[3,3] sigmatropic shift, calculated barrier and reaction energy (gas phase, no zero-point energy)

(barrier, reaction energy; kcal/mol)
CC#CO[C@@]1(C=N)[C@@H]2CN21 → CC(=C=O)N/C=C1/C2CN12: 33.0 ± 0.7, -16.4 ± 0.7
N#CC(=O)C(=O)N=C1CC1 → O=C=C=NC1(N=C=O)CC1: 28.7 ± 0.8, +8.5 ± 0.7
C=C=NC(C)C(=O)CC=C → C=CC/C(=C/C)OCC#N: 34.4 ± 0.7, -3.9 ± 0.7
C=C=NC(C)C(=O)CC=C → C=CC/C(=C\C)OCC#N: 34.2 ± 0.7, -5.2 ± 0.7
C=COC(C)(C=C)CO → C/C(=C/CCC=O)CO: 26.1 ± 0.4, -19.1 ± 0.4
C=C=C1CSC(=S)C1C#N → C=C1SC(=S)C(C#N)C1=C: 53.2 ± 0.7, -14.9 ± 0.7